Lowest calculated barriers found (electronic energies, gas phase; reactants and products apart; closed-shell steps only; machine-learned potential)

**C=N[C@@](Cl)(Br)O[C@H](P)CC**

| product | reaction energy (kcal/mol) | barrier (kcal/mol) | kind |
|---|---|---|---|
| C/N=C(/Cl)Br.CCC(=O)P | -1.8 ± 0.7 | 43.8 ± 0.7 |  |
| CC[C@@H]1O[C@](Cl)(Br)N(C)P1 | -27.9 ± 0.7 | 51.6 ± 0.7 |  |
| C=NC(O)(Cl)Br.CCC=P | 12.9 ± 0.7 | 53.4 ± 0.7 |  |
| C/C=C/P.C=NC(O)(Cl)Br | 13.3 ± 0.7 | 55.1 ± 0.8 |  |

* * *

**CC#CNNC.C[C@@H]1C[C@@]1(N)S**

| product | reaction energy (kcal/mol) | barrier (kcal/mol) | kind |
|---|---|---|---|
| C/C=C(/NNC)S[C@]1(N)C[C@H]1C | -40.3 ± 0.8 | 52.3 ± 2.2 | addition |

* * *

**CC(C)=C1CCCSC1S**

| product | reaction energy (kcal/mol) | barrier (kcal/mol) | kind |
|---|---|---|---|
| CC(C)=C(C=S)CCCS | 12.1 ± 0.7 | 40.3 ± 0.7 |  |
| CC(C)/C(=C/S)CCC=S | 17.7 ± 0.7 | 53.2 ± 0.7 |  |
| CC(C)[C@@]12CCCS[C@@H]1S2 | -3.4 ± 0.7 | 55.5 ± 0.7 |  |
| C=C(C)/C(=C/S)CCCS | 14.5 ± 0.7 | 56.0 ± 0.7 |  |
| C=CCC(=C(C)C)C(S)S | 22.6 ± 0.7 | 82.0 ± 2.1 |  |
| CC(C)=CCCCSC=S | 12.6 ± 0.7 | 90.5 ± 2.2 |  |

* * *

**CC1CCCP(C)/C1=C(/Cl)Br**

| product | reaction energy (kcal/mol) | barrier (kcal/mol) | kind |
|---|---|---|---|
| C=CC[C@@H](C)/C(=P\C)[C@H](Cl)Br | 25.2 ± 0.8 | 64.2 ± 0.8 |  |

* * *

**CC(C#N)N=S.S=C1N2CC12S**

| product | reaction energy (kcal/mol) | barrier (kcal/mol) | kind |
|---|---|---|---|
| C[C@@H](C#N)N1SC2=NC[C@@]2(S)S1 | -44.7 ± 2.2 | -2.6 ± 2.2 |  |

* * *

**CCC(C)C(C)(C)OCO**

| product | reaction energy (kcal/mol) | barrier (kcal/mol) | kind |
|---|---|---|---|
| C=O.CCC(C)C(C)(C)O | 14.4 ± 0.4 | 45.1 ± 0.4 | loss of formaldehyde |
| C=CCC.CC(C)OCO | 22.8 ± 0.4 | 111.7 ± 0.4 |  |